Calculated reaction path (gas phase, electronic energies; machine-learned potential, ±3 kJ/mol)

C#CC[C@H]1N[C@H]1N(C)C → C#CCC(=N)CN(C)C

21
reactant, positions in Å
C 1.469 0.619 0.264
N 0.973 1.887 0.856
C 0.338 0.629 1.231
C 1.338 0.371 -1.222
C 1.223 -1.053 -1.533
C 1.120 -2.234 -1.750
N -1.049 0.351 1.011
C -1.668 0.737 -0.241
C -1.355 -1.034 1.331
H 2.437 0.326 0.657
H 0.400 2.364 0.166
H 0.599 0.328 2.239
H 2.216 0.778 -1.726
H 0.476 0.898 -1.629
H 1.037 -3.273 -1.950
H -2.748 0.710 -0.107
H -1.418 0.072 -1.079
H -1.403 1.759 -0.505
H -2.436 -1.162 1.357
H -0.937 -1.738 0.599
H -0.958 -1.278 2.314

21
transition state, 192 kJ/mol above the reactant
C 1.100 1.140 0.389
N 1.497 2.341 0.911
C 0.090 0.340 1.090
C 1.329 1.066 -1.130
C 1.391 -0.276 -1.702
C 1.449 -1.394 -2.154
N -0.986 -0.312 0.675
C -1.545 -0.226 -0.663
C -1.598 -1.314 1.530
H 1.745 0.200 0.761
H 0.860 2.619 1.655
H 0.269 0.300 2.159
H 2.286 1.571 -1.266
H 0.592 1.678 -1.650
H 1.526 -2.365 -2.574
H -2.627 -0.136 -0.577
H -1.301 -1.117 -1.240
H -1.155 0.645 -1.172
H -2.680 -1.195 1.511
H -1.347 -2.318 1.183
H -1.240 -1.190 2.548

21
product, -102 kJ/mol relative to the reactant
C 0.743 1.024 -0.347
N 0.474 2.200 0.044
C 0.038 -0.224 0.140
C 1.836 0.827 -1.374
C 2.725 -0.292 -1.062
C 3.441 -1.221 -0.788
N -1.202 0.079 0.824
C -2.265 0.346 -0.132
C -1.586 -0.993 1.725
H -0.108 -0.914 -0.708
H -0.296 2.143 0.716
H 0.715 -0.732 0.830
H 2.398 1.756 -1.448
H 1.369 0.644 -2.345
H 4.079 -2.036 -0.554
H -3.171 0.633 0.400
H -2.489 -0.536 -0.751
H -1.978 1.165 -0.789
H -2.493 -0.710 2.256
H -1.779 -1.939 1.195
H -0.797 -1.159 2.455

Changing bonds at start, saddle and product (Å; atoms numbered as listed): C1–H10 1.08, 1.20, 2.15; N2–C3 1.46, 2.45, 2.47; C3–H10 2.20, 1.69, 1.10


CCC1CN1/C(Cl)=N/C → C/C=C\C/N=C(/Cl)NC

20
reactant, positions in Å
C 1.351 0.678 2.435
C 0.597 -0.153 1.404
C -0.785 0.394 1.182
C -1.001 1.460 0.167
N -1.522 0.118 -0.057
C -0.931 -0.649 -1.052
Cl -1.030 -2.367 -0.635
N -0.466 -0.193 -2.121
C 0.009 -1.042 -3.190
H 1.466 1.708 2.095
H 0.816 0.698 3.385
H 2.342 0.268 2.619
H 0.527 -1.190 1.738
H 1.140 -0.159 0.457
H -1.429 0.389 2.054
H -0.151 1.747 -0.438
H -1.756 2.217 0.319
H 1.005 -0.712 -3.477
H 0.040 -2.098 -2.925
H -0.640 -0.910 -4.055

20
transition state, 142 kJ/mol above the reactant
C 1.415 1.245 1.154
C 0.440 0.094 1.383
C -0.945 0.360 1.451
C -1.637 1.123 0.389
N -2.066 -0.145 -0.191
C -1.211 -0.776 -0.969
Cl -1.863 -2.279 -1.632
N 0.039 -0.448 -1.179
C 0.890 -1.290 -2.006
H 1.100 1.868 0.319
H 1.500 1.871 2.042
H 2.404 0.854 0.920
H 0.787 -0.643 2.100
H 0.442 -0.368 0.218
H -1.589 -0.181 2.130
H -0.970 1.707 -0.242
H -2.502 1.693 0.706
H 1.897 -0.882 -1.979
H 0.910 -2.327 -1.670
H 0.538 -1.277 -3.037

20
product, -34 kJ/mol relative to the reactant
C 1.421 1.496 1.269
C 0.493 0.519 1.925
C -0.774 0.250 1.593
C -1.568 0.851 0.468
N -2.170 -0.177 -0.382
C -1.382 -0.802 -1.150
Cl -2.081 -1.978 -2.236
N -0.027 -0.647 -1.281
C 0.823 -1.523 -2.067
H 0.984 1.974 0.395
H 1.704 2.282 1.971
H 2.345 1.001 0.965
H 0.909 -0.018 2.771
H 0.393 -0.297 -0.434
H -1.310 -0.492 2.175
H -0.956 1.531 -0.131
H -2.390 1.431 0.885
H 1.830 -1.116 -2.034
H 0.841 -2.547 -1.692
H 0.494 -1.537 -3.101

Bond lengths, start to saddle to product (Å; atoms in order): C2–H14 1.09, 1.25, 2.50; C3–N5 1.47, 2.05, 2.46; N8–H14 3.04, 1.46, 1.01


CC(=C=C=N)N(C)CO → C/N=C(\C)C=C=N.C=O (loss of formaldehyde)

19
reactant, positions in Å
C -1.489 -1.413 0.389
C -0.579 -0.222 0.292
C -1.079 1.022 0.276
C -1.761 2.090 0.288
N -2.495 3.094 0.305
N 0.772 -0.458 0.244
C 1.285 -1.728 -0.243
C 1.626 0.689 0.056
O 1.591 1.212 -1.252
H -2.507 -1.072 0.541
H -1.199 -2.057 1.219
H -1.452 -2.006 -0.526
H -2.006 3.977 0.192
H 1.214 -1.807 -1.330
H 0.749 -2.556 0.209
H 2.331 -1.807 0.041
H 1.332 1.443 0.786
H 2.652 0.381 0.233
H 0.731 1.631 -1.359

19
transition state, 76 kJ/mol above the reactant
C -1.482 -1.017 0.264
C -0.402 -0.013 -0.015
C -0.682 1.350 -0.299
C -1.845 1.911 -0.091
N -2.928 2.475 -0.024
N 0.851 -0.389 -0.028
C 1.286 -1.743 0.245
C 1.992 0.609 -0.357
O 1.627 1.587 -1.172
H -2.454 -0.544 0.165
H -1.389 -1.419 1.273
H -1.423 -1.851 -0.435
H -3.148 3.027 0.795
H 1.362 -2.314 -0.680
H 0.609 -2.250 0.926
H 2.272 -1.694 0.704
H 2.320 0.920 0.654
H 2.765 -0.047 -0.780
H 0.387 1.814 -0.782

19
product, 11 kJ/mol relative to the reactant
C -1.595 -1.093 0.355
C -0.453 -0.155 0.066
C -0.751 1.230 -0.292
C -1.976 1.718 -0.323
N -3.112 2.141 -0.480
N 0.783 -0.493 0.116
C 1.091 -1.868 0.473
C 2.825 1.291 -0.584
O 2.377 2.307 -1.058
H -2.559 -0.642 0.136
H -1.583 -1.389 1.405
H -1.497 -2.002 -0.238
H -3.548 2.569 0.331
H 0.706 -2.572 -0.269
H 0.669 -2.144 1.443
H 2.169 -1.987 0.524
H 3.000 1.181 0.494
H 3.102 0.433 -1.211
H 0.071 1.891 -0.525

Changing bonds at start, saddle and product (Å; atoms numbered as listed): N6–C8 1.44, 1.55, 2.80; O9–H19 0.96, 1.32, 2.40; C3–H19 2.51, 1.26, 1.08